Calculated reactions, lowest barriers found (gas phase, electronic energies; reactants and products apart; machine-learned potential)

Start: CP(C)C=[N+]=[N-].c1ccoc1

| product | barrier (kJ/mol) | reaction energy (kJ/mol) |
|---|---|---|
| CP(C)[C@H]1N=N[C@H]2C=CO[C@@H]12 | 98 ± 3 | -72 ± 3 |
| CP(C)/C=N/N1[C@H]2C=CO[C@H]21 | 154 ± 3 | 65 ± 3 |
| CP(C)#C/N=N/C1C=COC1 | 186 ± 3 | 65 ± 3 |
| CP(C)/C=N/N=C\C=C/C=O | 214 ± 9 | -14 ± 3 |
| CP(C)/C=N/Nc1ccco1 | 276 ± 3 | -57 ± 3 |

* * *

Start: NC1=[N+](Br)[C-](F)C1Cl

| product | barrier (kJ/mol) | reaction energy (kJ/mol) |
|---|---|---|
| N[C]C(Cl)/C(F)=N/Br | 49 ± 2 | -109 ± 3 |
| N/C(=C\Cl)N(Br)[C]F | 70 ± 3 | -91 ± 3 |

* * *

Start: C/C(O)=C(/CC=O)NO

| product | barrier (kJ/mol) | reaction energy (kJ/mol) |
|---|---|---|
| CC(=O)[C@]1(NO)C[C@@H]1O | 76 ± 3 | 23 ± 3 |
| C=C(O)C(=N)CC=O.O | 168 ± 3 | -119 ± 3 |
| CC1=C(NO)CC(O)O1 | 169 ± 3 | -20 ± 3 |
| C[C@]1(O)/C(=N\O)C[C@@H]1O | 202 ± 3 | 6 ± 3 |
| C=C(NO)C(C)=O.C=O | 266 ± 3 | 74 ± 3 |
| CC1(O)OCC/C1=N/O | 280 ± 9 | -63 ± 3 |
| CC(=O)/C(CCO)=N/O | 287 ± 9 | -65 ± 3 |

* * *

Start: O=C1CCC2=C1C(F)N2

| product | barrier (kJ/mol) | reaction energy (kJ/mol) |
|---|---|---|
| N=C1CCC(=O)/C1=C\F | 122 ± 3 | -102 ± 3 |
| N=C1CCC(=O)/C1=C/F | 129 ± 3 | -105 ± 3 |
| OC1=C2C(=[NH+][C-]2F)CC1 | 304 ± 3 | 219 ± 3 |
| O=C1C[C@H]2[C@@H]3N[C@@H](F)[C@]123 | 308 ± 9 | 88 ± 3 |
| OC1=C2C(=NC2F)CC1 | 337 ± 3 | 43 ± 3 |
| O=C1CC[C@H]2N3[C@@H](F)[C@]123 | 348 ± 9 | 39 ± 3 |